Computed reactions, easiest found (gas phase, no zero-point energy; reactants and products apart; from a machine-learned potential)

reaction, reaction energy, barrier (kcal/mol)
C=C=CCCN -> C=C1[CH-]CC[NH2+]1 | +28 ± 1 | 34 ± 1
C=C=CCCN -> C=CC=C.C=N | +9 ± 1 | 49 ± 1
C=C=CCCN -> C=C=CC=C.N | +12 ± 1 | 68 ± 1
C=C=CCCN -> C=C/C=C/CN | -14 ± 1 | 72 ± 1
O/C=C\C1=NCNC(O)C1=S -> O=C/C=C1\NCNC(O)C1=S | 0 ± 1 | 7 ± 1
O/C=C\C1=NCNC(O)C1=S -> OC1NCN=C2C=CO[SH+][C-]21 | +46 ± 1 | 54 ± 2
O/C=C\C1=NCNC(O)C1=S -> NC/N=C(/C=C\O)C(=S)C=O | +25 ± 1 | 54 ± 1
O/C=C\C1=NCNC(O)C1=S -> O.O/C=C\C1=NCN=CC1=S | +6 ± 1 | 66 ± 1
O/C=C\C1=NCNC(O)C1=S -> O=CC=C=NCNC(O)C=S | +32 ± 1 | 71 ± 1
O/C=C\C1=NCNC(O)C1=S -> O=CNCNC(=C=S)/C=C\O | +19 ± 1 | 75 ± 1
C=C=CC[N+](=O)[O-] -> C=CC(=C)ON=O | -14 ± 1 | 39 ± 1
C=C=CC[N+](=O)[O-] -> C#CCO[N+](=C)[O-] | +27 ± 1 | 52 ± 1
C=C=CC[N+](=O)[O-] -> C=C=CCON=O | +2 ± 1 | 61 ± 1
C=C(CCS)C(C)=O -> C=C1CCSC1(C)O | -4 ± 1 | 38 ± 1
C=C(CCS)C(C)=O -> CC(=O)C1CCSC1 | -15 ± 1 | 54 ± 1
C=C(CCS)C(C)=O -> C=CC(=C)C(C)=O.S | +21 ± 1 | 75 ± 1
CCC1(NN)N=N1 -> CC[C]NN.N#N | -21 ± 1 | 18 ± 1
CCC1(NN)N=N1 -> CCC1(N[NH-])N=[NH+]1 | +39 ± 2 | 42 ± 1
OCC12C=CC=C1C2 -> C=C1C=CC=C1CO | -43 ± 1 | 2 ± 1
OCC12C=CC=C1C2 -> OCC1C=CC2=C1C2 | +21 ± 1 | 63 ± 1
CC(=O)OC=C=CCc1ccc(F)cc1 -> C=C=O.O=C/C=C\Cc1ccc(F)cc1 | +14 ± 1 | 54 ± 1
C=CC1=CN(C)C(O)C1 -> C=C/C(=C/NC)CC=O | +7 ± 1 | 40 ± 1
C=CC1=CN(C)C(O)C1 -> C=CC(/C=N/C)CC=O | +10 ± 1 | 47 ± 1
CO[C@@H](C)[C@](O)(Br)SC -> Br.COC(C)C(=O)SC | -2 ± 1 | 16 ± 1
CO[C@@H](C)[C@](O)(Br)SC -> COC(C)C(=O)Br.CS | +5 ± 1 | 43 ± 1
CO[C@@H](C)[C@](O)(Br)SC -> C=CC(O)(Br)SC.CO | +17 ± 1 | 72 ± 1
CO[C@@H](C)[C@](O)(Br)SC -> CO/C(C)=C(\Br)SC.O | +13 ± 1 | 76 ± 1
CO[C@@H](C)[C@](O)(Br)SC -> CCOC.CSC(=O)Br | +2 ± 1 | 89 ± 1
CB(CO)C(C)=C=C=C=O -> CB1COC(=C=C=O)C1C | -17 ± 1 | 46 ± 1
CB(CO)C(C)=C=C=C=O -> CB1COC(=O)C=C=C1C | -14 ± 1 | 55 ± 1
CB(CO)C(C)=C=C=C=O -> C=C(C#CC=O)B(C)CO | +4 ± 1 | 62 ± 1
CC1=CSCC1.O=C=NSC#CN=O -> C[C@@]12CCS[C@@H]1[C@]2(C#[N+][O-])SN=C=O | -46 ± 1 | 15 ± 1
CC1=CSCC1.O=C=NSC#CN=O -> CC1=CCSC1/C(O)=N/SC#CN=O | -18 ± 1 | 28 ± 1
CC1=CSCC1.O=C=NSC#CN=O -> CC1=C(C(=C=NO)SN=C=O)SCC1 | -51 ± 1 | 29 ± 1
N/N=N/C(O)F.NC/C(S)=C/Cl -> NCC(=S)[C@@H](Cl)N(NN)[C@@H](O)F | +1 ± 1 | 39 ± 1
N/N=N/C(O)F.NC/C(S)=C/Cl -> NC[C@@](S)(CCl)O[C@@H](F)/N=N/N | -9 ± 1 | 42 ± 1
N/N=N/C(O)F.NC/C(S)=C/Cl -> NC[C@@H](S)[C@H](Cl)O[C@@H](F)/N=N/N | -14 ± 1 | 59 ± 1